Computed reactant, transition state and product (gas phase, electronic energies; ±3 kJ/mol)

C=C1C[C@H](C#CC)[C@@H]1C → C=CC(=C)CC=C=CC

Start (Å)
C 2.289 0.374 -1.534
C 1.139 0.885 -1.116
C 0.759 1.855 -0.020
C -0.629 1.139 0.042
C -0.717 0.161 1.115
C -0.767 -0.665 1.994
C -0.835 -1.663 3.059
C -0.309 0.515 -1.365
C -0.666 -0.920 -1.664
H 2.311 -0.412 -2.278
H 3.234 0.718 -1.139
H 0.656 2.876 -0.387
H 1.353 1.847 0.890
H -1.496 1.799 0.063
H 0.025 -2.330 3.016
H -1.736 -2.265 2.966
H -0.844 -1.186 4.037
H -0.730 1.182 -2.122
H -1.746 -1.050 -1.729
H -0.232 -1.229 -2.617
H -0.287 -1.579 -0.884

Saddle point (Å), 190 kJ/mol above the start
C 2.117 0.787 -2.000
C 1.073 0.978 -1.197
C 0.951 1.836 0.037
C -0.472 1.416 0.414
C -0.714 0.449 1.348
C -0.874 -0.795 1.515
C -1.083 -1.869 2.511
C -0.269 0.314 -1.297
C -0.442 -1.072 -1.134
H 2.051 0.111 -2.842
H 3.052 1.306 -1.840
H 1.041 2.904 -0.155
H 1.671 1.565 0.808
H -1.269 2.114 0.186
H -0.262 -2.585 2.481
H -2.003 -2.414 2.300
H -1.148 -1.460 3.516
H -1.029 0.855 -1.849
H -1.300 -1.539 -1.603
H 0.452 -1.684 -1.100
H -0.771 -1.164 0.225

Product (Å), -4 kJ/mol from the start
C 2.099 0.452 -0.927
C 0.835 0.880 -1.014
C 0.308 1.971 -0.125
C -0.730 1.493 0.865
C -0.952 0.235 1.146
C -1.156 -1.032 1.407
C -0.435 -1.799 2.477
C -0.112 0.327 -1.996
C -0.165 -0.956 -2.367
H 2.482 -0.300 -1.604
H 2.776 0.858 -0.189
H -0.146 2.750 -0.745
H 1.132 2.444 0.413
H -1.310 2.255 1.376
H 0.121 -2.631 2.045
H -1.142 -2.216 3.194
H 0.261 -1.157 3.010
H -0.823 1.027 -2.421
H -0.868 -1.293 -3.113
H 0.486 -1.694 -1.919
H -1.888 -1.565 0.810

Bond lengths, start to saddle to product (Å; atoms in order): C4-C8 1.57, 2.04, 3.15; C9-H21 1.09, 1.40, 3.67; C6-H21 3.06, 1.35, 1.09


N[C@H]1SN=C=NC2=C[C@@H]21 → N/C=C/C=C=NC1=NS1

Start (Å)
N 0.185 -1.483 -1.568
C 0.248 -0.737 -0.348
S 2.028 -0.178 -0.127
N 2.012 0.371 1.574
C 1.143 1.234 1.634
N 0.150 1.976 1.609
C -0.795 1.255 0.870
C -1.872 0.587 0.612
C -0.700 0.444 -0.364
H 0.337 -0.896 -2.377
H 0.840 -2.254 -1.589
H 0.043 -1.383 0.506
H -2.851 0.232 0.874
H -0.735 0.953 -1.326

Saddle point (Å), 52 kJ/mol above the start
N 0.240 -1.462 -1.577
C -0.064 -0.863 -0.405
S 2.062 0.022 0.087
N 2.473 0.692 1.769
C 1.340 1.138 1.480
N 0.202 1.698 1.640
C -0.773 1.155 0.886
C -1.929 0.666 0.577
C -0.819 0.380 -0.420
H 0.308 -0.877 -2.393
H 0.848 -2.262 -1.568
H -0.150 -1.511 0.457
H -2.945 0.413 0.805
H -0.761 0.930 -1.359

Product (Å), -70 kJ/mol from the start
N -0.016 -0.650 -2.692
C -0.169 -0.402 -1.340
S 2.116 -1.069 2.386
N 2.645 0.735 3.003
C 1.561 0.582 2.414
N 0.503 1.354 1.982
C -0.407 0.757 1.384
C -1.386 0.211 0.708
C -1.306 -0.015 -0.740
H -0.670 -0.196 -3.305
H 0.927 -0.616 -3.033
H 0.709 -0.612 -0.742
H -2.264 -0.087 1.267
H -2.211 0.132 -1.314

Changing bonds at start, saddle and product (Å; atoms numbered as listed): C2-S3 1.88, 2.35, 4.42; C7-C9 1.48, 1.52, 2.43; S3-C5 2.42, 1.92, 1.74


CP(C)(=O)[C@@H]1CCC[C@H]1Br → C[P+](C)(O)C1C=CCC1.[Br-] (loss of bromide)

Start (Å)
C 0.870 -1.485 -0.318
C 0.174 -0.149 -0.671
C 1.286 0.890 -0.541
C 2.112 0.413 0.639
C 2.121 -1.116 0.514
P -1.187 0.195 0.496
C -1.867 1.789 -0.002
C -2.470 -0.985 0.042
O -0.790 0.135 1.918
Br 2.375 0.872 -2.182
H 0.208 -2.152 0.234
H 1.155 -1.995 -1.236
H -0.256 -0.154 -1.674
H 0.948 1.919 -0.469
H 3.104 0.857 0.659
H 1.572 0.703 1.542
H 3.021 -1.451 0.001
H 2.100 -1.584 1.494
H -2.767 1.970 0.582
H -1.152 2.579 0.222
H -2.113 1.809 -1.063
H -2.112 -2.001 0.202
H -2.771 -0.866 -0.998
H -3.328 -0.816 0.690

Saddle point (Å), 196 kJ/mol above the start
C 0.919 -1.369 -0.664
C 0.238 0.008 -0.818
C 1.343 0.952 -0.390
C 2.036 0.321 0.635
C 1.961 -1.185 0.465
P -1.077 0.257 0.400
C -2.021 1.705 -0.046
C -2.206 -1.125 0.469
O -0.386 0.442 1.767
Br 2.456 1.067 -2.601
H 0.221 -2.186 -0.481
H 1.426 -1.555 -1.608
H -0.138 0.202 -1.820
H 1.224 2.023 -0.448
H 2.874 0.792 1.129
H 0.705 0.524 1.490
H 2.923 -1.598 0.161
H 1.663 -1.692 1.386
H -2.738 1.932 0.741
H -1.342 2.547 -0.168
H -2.547 1.533 -0.984
H -1.677 -1.999 0.840
H -2.603 -1.332 -0.524
H -3.025 -0.888 1.147

Product (Å), +86 kJ/mol from the start
C 1.227 -1.376 -0.263
C 0.660 0.027 -0.591
C 1.573 0.950 0.180
C 2.327 0.280 1.058
C 2.075 -1.202 1.012
P -1.025 0.254 0.016
C -1.655 1.875 -0.351
C -2.202 -1.021 -0.350
O -0.907 0.141 1.611
Br -1.251 0.272 -3.365
H 0.464 -2.144 -0.162
H 1.862 -1.665 -1.098
H 0.601 0.227 -1.663
H 1.597 2.020 0.021
H 3.051 0.740 1.716
H -0.083 0.529 1.934
H 3.002 -1.772 0.965
H 1.546 -1.537 1.908
H -2.602 2.002 0.172
H -0.945 2.622 0.003
H -1.786 1.944 -1.431
H -1.813 -1.977 -0.007
H -2.368 -1.024 -1.427
H -3.117 -0.789 0.193

Changing bonds at start, saddle and product (Å; atoms numbered as listed): C3-Br10 1.97, 2.48, 4.58; C4-H16 1.09, 1.59, 2.58; O9-H16 2.46, 1.13, 0.97